Computed activation energies (gas phase, electronic energies; relative to separate molecules; closed-shell steps only; ±2 kJ/mol)

**C/C(C=N)=N\S.S=CCCCl**

| product | barrier (kJ/mol) | kind |
|---|---|---|
| C/C(C=N)=[N+](\[S-])C(S)CCCl | 52 | addition |

* * *

**CC(C)C(C)(C=N)N(C)CN**

| product | barrier (kJ/mol) | kind |
|---|---|---|
| C=N.CNC(C)(C=N)C(C)C | 234 |  |

* * *

**CCC1(N)CC=C1O**

| product | barrier (kJ/mol) | kind |
|---|---|---|
| C=C/C(O)=C(/N)CC | 124 | ring opening |
| C=C/C(O)=C(\N)CC | 176 | ring opening |
| CCC(=N)C/C=C/O | 261 |  |
| CCC(N)CC=C=O | 306 |  |